Calculated relative energies of isomers, kcal/mol (electronic energies, gas phase; best shapes found; from a machine-learned potential)

| isomer | energy |
|---|---|
| C=C1C=CC(CF)=NN1 | 0.0 |
| C=C1CC=C(CF)N=N1 | 18.7 ± 0.6 |
| C[C@@]12C[C@@H]1/C(=C/F)N=N2 | 23.0 ± 0.6 |
| C=C1C=CC2(CF)NN12 | 28.6 ± 0.6 |
| C=C=N/N=C(\C=C)CF | 39.2 ± 0.6 |
| FCC1=CCC2=[N+](C2)[N-]1 | 69.2 ± 0.6 |
| FCC1=NN=C2CC1C2 | 71.7 ± 0.7 |

| isomer | energy |
|---|---|
| C1=COCC(C2CCC2)C1 | 0.0 |
| C=CCC(C=O)C1CCC1 | 6.5 ± 0.4 |
| C=CCO/C=C\C1CCC1 | 24.9 ± 0.4 |

| isomer | energy |
|---|---|
| Fc1ccc(C2=COCCC2)cc1 | 0.0 |
| C=C(CCC=O)c1ccc(F)cc1 | 4.8 ± 0.9 |
| C=COCC(=C)c1ccc(F)cc1 | 23.1 ± 0.9 |

| isomer | energy |
|---|---|
| CC1(CCl)CCCS1 | 0.0 |
| CCC1(Cl)CCCS1 | 0.2 ± 0.6 |
| CC1(Cl)CCCSC1 | 1.0 ± 0.6 |
| ClCC1CCCSC1 | 1.1 ± 0.6 |
| C=CCC(C)(Cl)CS | 19.4 ± 0.6 |